Calculated reactions, lowest barriers found (gas phase, electronic energies; reactants and products apart; closed-shell steps only; ±0.03 eV)

reaction, barrier, reaction energy (eV)
C/N=C(\COC)ON>>COCC(=O)N(C)N  2.11  -1.31
C/N=C(\COC)ON>>C=C(NC)ON.C=O  2.85  0.75
C/N=C(\COC)ON>>C=NC(=C)ON.CO  3.45  0.95
C=CC(F)SC.CS/C(N)=N/O>>CSC(=N)N(O)[C@@H](C)[C@H](F)SC  1.93  -0.48
C=CC(F)SC.CS/C(N)=N/O>>CS/C(N)=N/OCCC(F)SC  2.32  -0.77
C=CC(F)SC.CS/C(N)=N/O>>CS/C(=N/O)N[C@@H](C)[C@H](F)SC  2.76  -0.82
BCC(C)CCl.C/N=C(\O)Cl>>C/N=C(/Cl)OBCC(C)CCl.[H][H]  0.84  -1.00